Computed reactions, easiest found (gas phase, no zero-point energy; reactants and products apart)

reaction, barrier, reaction energy (kcal/mol)
CCO/C(F)=C(\N)CNC >> C=C.CNCC(N)C(=O)F  36.9 ± 0.7  -1.3 ± 0.7
CCO/C(F)=C(\N)CNC >> CCC(N)(CNC)C(=O)F  44.4 ± 2.1  -31.5 ± 0.7
CCO/C(F)=C(\N)CNC >> CCC(O)(F)C(=N)CNC  65.9 ± 0.7  -19.5 ± 0.7
CCO/C(F)=C(\N)CNC >> CCO/C(F)=C(\[NH3+])[CH-]NC  85.9 ± 0.7  61.1 ± 0.8
O/C(F)=N\CS.S=NOC1CC1 >> O/C(F)=N\CS[NH+]([S-])OC1CC1  20.7 ± 0.9  8.4 ± 0.9
O/C(F)=N\CS.S=NOC1CC1 >> OC(F)(/N=C\S)SNOC1CC1  28.2 ± 0.9  -15.8 ± 0.9
C/C=C(/N)OP.N=C1N[C@@H]2C[C@H]12 >> CCC(=N)OP.N#C[C@H]1C[C@H]1N  36.1 ± 0.8  -33.1 ± 0.8
C/C=C(/N)OP.N=C1N[C@@H]2C[C@H]12 >> C[C@@H]([C@@H](N)OP)N1C(=N)[C@H]2C[C@H]21  70.1 ± 0.8  -16.7 ± 0.8
CP1C[C@@]12C[C@@]2(S)N=C=S >> C=C1CC(S)=NC(=S)P1C  34.9 ± 0.7  -22.7 ± 0.7
CP1C[C@@]12C[C@@]2(S)N=C=S >> CP1CC12CC2=S.N#CS  42.9 ± 0.7  31.7 ± 0.7
CP1C[C@@]12C[C@@]2(S)N=C=S >> CP1CC12CC2=S.N=C=S  51.8 ± 0.7  23.3 ± 0.7
CP1C[C@@]12C[C@@]2(S)N=C=S >> CP1CC12C=C2S.N#CS  56.8 ± 0.7  52.6 ± 0.7
CP1C[C@@]12C[C@@]2(S)N=C=S >> CPCC1=CC1(S)N=C=S  75.2 ± 2.1  17.0 ± 0.7
C=CPC(=N)C(C)SCCC >> C=CP/C(N)=C/C.CCC=S  49.1 ± 0.8  22.4 ± 0.8
C=CPC(=N)C(C)SCCC >> CCCSC(C)C(=N)P1CC1  50.1 ± 2.1  -5.0 ± 0.8
C=CPC(=N)C(C)SCCC >> C/C=[PH+]/C([NH-])=C(/C)SCCC  58.1 ± 2.1  42.5 ± 2.1
C=CPC(=N)C(C)SCCC >> C=CP1N[C@@H]1[C@@H](C)SCCC  85.9 ± 0.8  2.2 ± 0.8
C=CPC(=N)C(C)SCCC >> C=CP=C=N.CCCSCC  92.1 ± 0.8  23.7 ± 0.8
C=CPC(=N)C(C)SCCC >> C=CPC#N.CCCSCC  98.9 ± 0.8  7.5 ± 0.8
C=NC=C=CO >> O/C=C1\C=NC1  30.4 ± 0.4  -10.2 ± 0.4
C=NC=C=CO >> C=[NH+]C=C=C[O-]  34.0 ± 0.4  28.9 ± 0.4
C=NC=C=CO >> C=N/C=C/C=O  46.5 ± 0.4  -26.9 ± 0.4
C=NC=C=CO >> C#C/C=N\CO  55.0 ± 0.4  -1.6 ± 0.4
C=NC=C=CO >> CN1C=C1C=O  56.9 ± 0.5  31.2 ± 0.4